Easiest reactions found, calculated (electronic energies, gas phase; products apart)

**C=C1CC[C@@](C)(F)[C@]1(C)CS**
  C=S.CC1=C(C)C(C)(F)CC1   barrier 149 ± 3 kJ/mol   reaction energy +91 ± 3 kJ/mol
  C=C1CC[C@@](C)(F)[C@H]1C.C=S   barrier 337 ± 3 kJ/mol   reaction energy +112 ± 3 kJ/mol

**C/C=C(\N)C1=CCC1**
  C=CC(=C)/C(N)=C/C   barrier 149 ± 2 kJ/mol   reaction energy -24 ± 2 kJ/mol  (ring opening)
  C=CC(N)=C1CCC1   barrier 292 ± 2 kJ/mol   reaction energy +2 ± 2 kJ/mol  ([1,5] hydrogen shift)
  CC1CCC=C=C1N   barrier 296 ± 9 kJ/mol   reaction energy +52 ± 2 kJ/mol  ([1,3] shift of a group)
  CC/C(N)=C1/C=CC1   barrier 322 ± 2 kJ/mol   reaction energy +20 ± 2 kJ/mol  ([1,5] hydrogen shift)

**C=CC(=O)OC(C)(C)NC**
  C=CC(=O)O.CN=C(C)C   barrier 64 ± 3 kJ/mol   reaction energy +61 ± 3 kJ/mol
  C=CC1(O)CNC(C)(C)O1   barrier 386 ± 3 kJ/mol   reaction energy +26 ± 3 kJ/mol
  C.C=CC(=O)O/C(C)=N\C   barrier 444 ± 3 kJ/mol   reaction energy +69 ± 3 kJ/mol  (loss of methane)